[1,3] hydrogen shift: 10 computed examples (electronic energies, gas phase; closed-shell steps only; machine-learned potential, ±0.03 eV)

reaction energy in eV
- O=C(CS)SCC(F)(F)F → O/C(=C\S)SCC(F)(F)F: 0.60
- CC(=O)OCSC(=O)CO → C=C(O)OCSC(=O)CO: 1.16
- CN(C)CSC(=O)CCO → CN(C)CS/C(O)=C/CO: 0.69
- BC1=C(S)NC1 → BC1=C([S-])[NH2+]C1: 0.26
- COP(=O)(OC)OC[N+](=O)[O-] → COP(=O)(OC)O/C=[N+](\[O-])O: 0.74
- CC(C)CSC(=O)CCF → CC(C)CS/C(O)=C/CF: 0.86
- CP(C)CC(=O)SCCN → CP(C)/C=C(\O)SCCN: 0.63
- C[BH2-]N(C#[NH+])CS(C)(=O)=O → CBN(C=N)CS(C)(=O)=O: -1.98
- CC(=O)SCC(=O)O → C=C(O)SCC(=O)O: 0.76
- O=C(CCCO)SCC(F)F → OCC/C=C(/O)SCC(F)F: 0.88